Computed reactions, easiest found (electronic energies, gas phase; reactants and products apart; from a machine-learned potential)

reaction, barrier, reaction energy (kJ/mol)
C=C/N=C/CF.OCC1=CSC1 -> C[C@@H](/N=C/CF)[C@@H]1SC=C1CO | 134 ± 4 | -117 ± 4
C=C/N=C/CF.OCC1=CSC1 -> C=C=N[C@@H](CF)[C@@H]1SC[C@H]1CO | 143 ± 4 | -98 ± 4
CC(O)C(N)=O.SC1=CPCS1 -> C[C@@H](O)C(=N)O[C@H]1PCS[C@@H]1S | 196 ± 4 | 31 ± 4
CC(O)C(N)=O.SC1=CPCS1 -> C[C@@H](O)[C@H](N)OP1C=C(S)SC1 | 216 ± 4 | -38 ± 4
CC(O)C(N)=O.SC1=CPCS1 -> C[C@@H](O)[C@@H](N)OP1C=C(S)SC1 | 222 ± 4 | -49 ± 4
CC(O)C(N)=O.SC1=CPCS1 -> CC(O)[C]N.OP1C=C(S)SC1 | 304 ± 4 | 157 ± 4
C=COC/C(C)=N\CC -> C=C(C)N(CC)CC=O | 176 ± 3 | -31 ± 3
C=COC/C(C)=N\CC -> C=C1COC(C)N1CC | 241 ± 3 | -61 ± 3
C=COC/C(C)=N\CC -> C=C(C)NCC.C=C=O | 257 ± 3 | 18 ± 3
C=COC/C(C)=N\CC -> C.C=CO/C=C(\C)N=C | 333 ± 3 | 85 ± 3
CC(C)(S)/C(C#CF)=C\Cl -> CC1(C)SC(=C/F)/C1=C/Cl | 166 ± 9 | -159 ± 3
CC(C)(S)/C(C#CF)=C\Cl -> CC1(C)SC(=C\F)/C1=C/Cl | 173 ± 9 | -157 ± 3
CC(C)(S)/C(C#CF)=C\Cl -> CC1(C)SC(F)=C=C1CCl | 238 ± 3 | -16 ± 3
CO[SiH](C)S -> C[OH+][SiH](C)[S-] | 151 ± 2 | 126 ± 2
CO[SiH](C)S -> CO[Si](C)=S.[H][H] | 191 ± 1 | 97 ± 2
CO[SiH](C)S -> C.CO[SiH]=S | 221 ± 1 | 85 ± 2
CO[SiH](C)S -> C=O.C[SiH2]S | 326 ± 2 | 217 ± 1
CO[SiH](C)S -> C=[SiH]OC.S | 332 ± 2 | 299 ± 2
CO[SiH](C)S -> C=[Si](S)OC.[H][H] | 360 ± 2 | 259 ± 2
CO[SiH](C)S -> C[Si](C)(O)S | 453 ± 9 | -104 ± 1
C=C(C=S)N(O)CCC -> CCC/[N+]([O-])=C(/C)C=S | 119 ± 3 | -50 ± 3
C=C(C=S)N(O)CCC -> C=C(C=S)/N=C/CC.O | 268 ± 3 | -107 ± 3